Calculated reaction energies (gas phase, electronic energies; products apart; ±0.6 kcal/mol)

O=C(O)CC1C=C(F)C1

| product | reaction energy (kcal/mol) | kind |
|---|---|---|
| C=C(F)/C=C/CC(=O)O | -9 | ring opening |
| C=C(O)OC1(F)C=CC1 | 31 | [3,3] sigmatropic shift |
| O=C1C[C@@H]2C[C@@](F)(C2)O1 | -13 |  |
| O=C1C[C@H]2C[C@H](F)[C@H]2O1 | -10 |  |
| CC1C=C(F)C1.O=C=O | -5 | loss of carbon dioxide |
| O[C@H]1C[C@@H]2C=C(F)[C@@H]2O1 | 20 |  |